Calculated reactions (gas phase, electronic energies; relative to separate molecules; ±3 kJ/mol)

{"reactant": "C=C=C(O)[SiH3].O=CC1=[PH]=C1F", "reactions_kj_mol": [{"product": "C=C(C(=O)[SiH3])[C@@]1(F)P[C@@H]1C=O", "barrier": 53, "type": "addition"}, {"product": "C=C=C(O)[SiH2]O/C=C1/PC1F", "barrier": 95, "type": "addition"}, {"product": "C#C[C@@](O)([SiH3])[C@@H](O)C1=C(F)P1", "barrier": 131, "type": "addition"}, {"product": "C=C=C([SiH3])O[C@@]1(F)P[C@@H]1C=O", "barrier": 160, "type": "addition"}]}